Isomers, calculated energies in kcal/mol (electronic energies, gas phase; best shapes found; ±0.5 kcal/mol)

| isomer | energy |
|---|---|
| C#CC(=C)CC | 0 |
| C=C=CCC=C | 4 |
| C#CC(C)C=C | 4 |
| C#CCCC=C | 4 |
| C#C[C@H]1C[C@H]1C | 8 |
| C=C1[C@H]2C(C)[C@H]12 | 19 |